Addition, calculated (electronic energies, gas phase; relative to separate molecules; closed-shell steps only)

reaction energy, barrier in kcal/mol
- CB/N=C(\F)Cl.O=NC1=CC1=O → CB(/N=C(\F)Cl)O/N=C1\CC1=O: -80.8 ± 0.9, 0.8 ± 0.9
- C=CC/C=C\F.NC(=S)CBr → C=CCCC(F)SC(=N)CBr: -10.2 ± 0.8, 45.0 ± 0.8
- NCC1CO1.O=C1CC=CP1 → O=C1C[C@@H](NC[C@H]2CO2)CP1: -18.5 ± 0.8, 48.7 ± 0.8
- C/C=C1/NN1C.C=N/C(P)=C\O → CC(CN/C(P)=C\O)C1=NN1C: -17.1 ± 0.8, 22.6 ± 0.8
- C=C(C=O)CP.C=C1N[SiH]1C → C=C1N(C/C(=C\O)CP)[SiH]1C: -11.7 ± 0.8, 22.0 ± 0.8
- C=C(F)BNO.C=NC#COC → C=NC([C]OC)B(NO)C(=C)F: -15.8 ± 0.8, 25.1 ± 0.8
- C=CC/C=C\F.NC(=S)CBr → CC(C/C=C\F)SC(=N)CBr: -14.8 ± 0.8, 29.2 ± 0.8
- C=C(C)OC#N.Cc1cc(Cl)sn1 → C=C(C[C@@H]1C(C)=NS[C@H]1Cl)OC#N: -4.5 ± 0.9, 47.2 ± 0.9
- CN1PC1=C=S.CSc1csnc1C → CS[C@@H]1C(C)=NS[C@H]1P1C(=C=S)N1C: -10.7 ± 1.0, 39.1 ± 1.0
- C=CCNSC.S=C1NCC1Cl → CSNCCCSC1=NCC1Cl: -14.8 ± 0.8, 34.4 ± 0.8
- C=CCCBr.CC(=O)NN → CC(CCBr)CC(=O)NN: -25.7 ± 0.7, 85.2 ± 0.8
- C=C1CCPO1.NCC1=CC1=O → NCC1(CC2=CCPO2)CC1=O: -28.3 ± 0.8, 21.4 ± 0.8
- C=C(C)C.COC=C=C=O → C=C(C)CC(C=C=O)OC: -24.2 ± 0.4, 30.8 ± 0.4
- CP(C)/N=C\S.OC1C=C1CCl → CP(C)N[C@@H](S)O[C@@H]1C=C1CCl: -13.1 ± 0.8, 36.5 ± 0.9
- C[SiH]1CNC1.OC1=NN=CC1 → C[SiH]1CN([C@@H]2C[C@@H](O)N=N2)C1: -9.7 ± 0.8, 39.1 ± 0.8